Calculated reactions, lowest barriers found (gas phase, electronic energies; relative to the pair in contact; products in contact; from a machine-learned potential, ±2 kJ/mol)

Reactant: CO.O=S([O-])(Cl)=C[SiH3]
Product: COS(=O)(=O)C[SiH3].[Cl-]
Reaction energy: -117 kJ/mol
Barrier: 140 kJ/mol

Reactant: CO.O=S([O-])(Cl)=C[SiH3]
Product: O=S(O)(=C[SiH3])CO.[Cl-]
Reaction energy: -17 kJ/mol
Barrier: 363 kJ/mol